Computed reactions and their energies (gas phase, no zero-point energy; products apart, ions in contact; machine-learned potential)

product, reaction energy (kcal/mol)

From C/N=C(\C)C(SN)C(F)(F)S
C/N=C(\C)C(SN)C(F)=S.F	8.6 ± 0.8
C[N-]/C(C)=C/C(F)(F)S.[NH2+]=S	48.4 ± 2.1